Substituent effects on [R]C#N with pyrrole ([4+2] cycloaddition), calculated (electronic energies, gas phase; relative to separate molecules; lowest routes found; from a machine-learned potential, ±0.7 kcal/mol)

R = trimethylsilyl: C[Si](C)(C)C#N.c1cc[nH]c1 → C[Si](C)(C)C1=N[C@H]2C=C[C@@H]1N2

barrier, kcal/mol
N#CCC(=O)O.c1cc[nH]c1 → O=C(O)CC1=N[C@H]2C=C[C@@H]1N2: 33.6
CC#N.c1cc[nH]c1 → CC1=N[C@H]2C=C[C@@H]1N2: 39.7
N#CCO.c1cc[nH]c1 → OCC1=N[C@H]2C=C[C@@H]1N2: 33.6
CP(C)C#N.c1cc[nH]c1 → CP(C)C1=N[C@H]2C=C[C@@H]1N2: 36.6
C#CC#N.c1cc[nH]c1 → C#CC1=N[C@H]2C=C[C@@H]1N2: 35.2
C[Si](C)(C)C#N.c1cc[nH]c1 → C[Si](C)(C)C1=N[C@H]2C=C[C@@H]1N2: 42.7